Calculated reaction path (electronic energies, gas phase; ±0.6 kcal/mol)

COC(=C(C)C)C(N)N → COC(C=N)=C(C)C.N (loss of ammonia)

23
reactant, positions in Å
C 2.23 0.58 -0.10
O 1.13 0.51 0.80
C -0.03 -0.01 0.26
C -0.79 0.72 -0.58
C -2.06 0.22 -1.20
C -0.44 2.13 -0.93
C -0.34 -1.37 0.82
N 0.70 -2.38 0.55
N -0.55 -1.22 2.25
H 2.49 -0.41 -0.48
H 3.07 0.99 0.45
H 2.00 1.23 -0.95
H -2.02 0.36 -2.28
H -2.27 -0.83 -1.00
H -2.91 0.80 -0.84
H -1.33 2.76 -0.84
H -0.11 2.21 -1.97
H 0.33 2.54 -0.28
H -1.26 -1.75 0.39
H 1.59 -2.04 0.89
H 0.80 -2.51 -0.45
H -0.59 -2.14 2.67
H 0.24 -0.73 2.65

23
transition state, 56.8 kcal/mol above the reactant
C 2.25 0.20 -0.70
O 1.41 0.31 0.44
C 0.08 -0.00 0.16
C -0.75 0.91 -0.35
C -2.18 0.60 -0.64
C -0.31 2.32 -0.63
C -0.35 -1.41 0.53
N 0.87 -2.22 1.06
N -1.20 -1.58 1.66
H 2.24 -0.82 -1.09
H 3.26 0.45 -0.37
H 1.94 0.88 -1.48
H -2.40 0.76 -1.69
H -2.45 -0.42 -0.36
H -2.84 1.26 -0.07
H -0.99 3.02 -0.15
H -0.36 2.53 -1.71
H 0.69 2.51 -0.28
H -0.69 -1.96 -0.35
H 1.64 -1.60 1.30
H 1.18 -3.01 0.49
H 0.11 -2.37 1.92
H -1.30 -0.69 2.14

23
product, 8.6 kcal/mol relative to the reactant
C 1.74 -0.32 -1.06
O 1.14 0.06 0.18
C -0.25 0.07 0.11
C -0.91 1.17 -0.29
C -2.40 1.23 -0.43
C -0.18 2.43 -0.65
C -0.83 -1.22 0.54
N 2.13 -2.75 1.29
N -1.88 -1.40 1.25
H 1.42 -1.33 -1.35
H 2.81 -0.32 -0.91
H 1.47 0.39 -1.85
H -2.65 1.74 -1.36
H -2.87 0.25 -0.43
H -2.84 1.82 0.38
H -0.60 3.27 -0.10
H -0.31 2.65 -1.72
H 0.88 2.36 -0.43
H -0.27 -2.10 0.24
H 1.99 -1.74 1.33
H 3.07 -2.93 1.61
H 1.51 -3.16 1.97
H -2.29 -0.51 1.51

Bond lengths, start to saddle to product (Å; atoms in order): C7-N8 1.47, 1.55, 3.42; N9-H22 1.01, 1.55, 3.88; N8-H22 2.49, 1.16, 1.01


N/C=C1\C(=S)PC1Cl → N=CC1=C(S)PC1Cl ([1,5] hydrogen shift)

13
reactant, positions in Å
N -2.06 0.36 -0.77
C -1.26 -0.29 0.07
C 0.11 -0.18 0.04
C 0.90 0.61 -0.83
S 0.53 1.62 -2.07
P 2.50 -0.00 -0.09
C 1.13 -0.84 0.91
Cl 1.04 -0.41 2.65
H -3.06 0.27 -0.71
H -1.64 0.98 -1.46
H -1.74 -0.93 0.81
H 2.69 1.09 0.79
H 1.17 -1.93 0.88

13
transition state, 14.0 kcal/mol above the reactant
N -2.00 0.40 -0.82
C -1.35 -0.29 0.06
C 0.07 -0.20 0.09
C 0.84 0.57 -0.75
S 0.32 1.56 -2.02
P 2.45 -0.01 -0.08
C 1.10 -0.86 0.95
Cl 1.03 -0.43 2.69
H -3.01 0.30 -0.79
H -1.09 1.14 -1.63
H -1.86 -0.93 0.78
H 2.67 1.06 0.82
H 1.14 -1.95 0.91

13
product, 10.0 kcal/mol relative to the reactant
N -2.15 0.29 -0.70
C -1.39 -0.34 0.12
C 0.05 -0.18 0.07
C 0.82 0.58 -0.76
S 0.45 1.62 -2.08
P 2.44 0.01 -0.09
C 1.08 -0.84 0.92
Cl 1.01 -0.42 2.66
H -3.13 0.07 -0.52
H -0.89 1.42 -1.97
H -1.77 -1.00 0.90
H 2.66 1.07 0.81
H 1.12 -1.93 0.88

Changing bonds at start, saddle and product (Å; atoms numbered as listed): N1-H10 1.02, 1.42, 2.12; S5-H10 2.34, 1.53, 1.35